Addition, calculated (gas phase, no zero-point energy; relative to separate molecules; closed-shell steps only; ±0.8 kcal/mol)

barrier, reaction energy in kcal/mol
CBC.O=C1C=C(C(=O)O)C(=O)O1>>CB(C)O/C(O)=C1\CC(=O)OC1=O  10  -55
C/C(Br)=C(\N)F.NC1C=C1CO>>C[C@](Br)(C(=N)F)[C@@]1(CO)C[C@@H]1N  17  -59
C=N/N=C/O.O=C1CC=C1Cl>>C=NN(C=O)[C@H]1CC(=O)[C@@H]1Cl  18  -28
C=CO.O=CC1=CC(=O)OC1=O>>O=CC[C@H]1C(=O)OC(=O)[C@@H]1C=O  20  -32
C/C(S)=C/O.C=C(C)C1=CON1>>C=C(C)[C@H]1NO[C@@H]1[C@H](O)C(C)=S  26  -23
NN.O=C1C=C(Cl)C(=O)O1>>NNC1(O)OC(=O)C=C1Cl  28  -13
N.O=CC1=CC(=O)OC1=O>>NC1(O)OC(=O)C=C1C=O  31  -7
N.O=C1C=C(c2ccc(Cl)cc2)C(=O)O1>>NC1(O)OC(=O)C=C1c1ccc(Cl)cc1  34  -4
CC(=O)O.O=C1C=C(C(=O)O)C(=O)O1>>CC(=O)OC1(C(=O)O)CC(=O)OC1=O  35  -9
C#CC1=CC(=O)OC1=O.CCO>>C#CC1=CC(O)(OCC)OC1=O  35  -6
N.O=C1C=C(C2CO2)C(=O)O1>>N[C@]1(O)OC(=O)C=C1[C@@H]1CO1  36  -4
Br.O=C1C=C(C2CCC2)C(=O)O1>>O=C1CC(Br)(C2CCC2)C(=O)O1  39  -14
CS.O=C1C=C([SiH3])C(=O)O1>>CS[C@H]1C(=O)OC(=O)[C@@H]1[SiH3]  39  -20
F.O=C1C=C(S)C(=O)O1>>O=C1C=C(S)C(O)(F)O1  40  -1
Br.O=C1C=C(CCl)C(=O)O1>>O=C1CC(Br)(CCl)C(=O)O1  43  -15
C=C(C)C1=CC(=O)OC1=O.O=P(O)(O)O>>CC(C)=C1C(=O)OC(=O)C1OP(=O)(O)O  43  -12
CC1=CC(=O)OC1=O.CCO>>CCOC1(C)CC(=O)OC1=O  45  -11
FC1=CC1Cl.NC(=O)Br>>O=C(Br)N[C@]1(F)C[C@@H]1Cl  46  -46
O=C1C=C([SiH3])C(=O)O1.S>>O=C1OC(O)=C([SiH3])C1S  56  0
O.O=C(O)CC1=CC(=O)OC1=O>>O=C(O)C[C@H]1C(=O)OC(=O)[C@@H]1O  57  -10
CC(=O)OC1=CC(=O)OC1=O.CN>>CNC1(OC(C)=O)C=C(O)OC1=O  58  -1
CNC.O=C1C=C([SiH3])C(=O)O1>>CN(C)C1([SiH3])C=C(O)OC1=O  65  7
ONC1O[SiH2]1.S=C1COCS1>>C1OC[C@H](SON[C@@H]2O[SiH2]2)S1  67  1
NCC1=CC(=O)OC1=O.O=CO>>NC[C@H]1C(=O)OC(=O)[C@@H]1C(=O)O  79  -25
C=C(CC)PC.CCCOC=O>>CC[C@H](C[C@@H](C)COC=O)PC  87  -21